Loss of methylamine, calculated barrier and reaction energy (gas phase, electronic energies; products apart; closed-shell steps only; ±0.6 kcal/mol)

(barrier, reaction energy; kcal/mol)
CNC(O)/C=C(\N)CNP>>CN.N/C(=C\C=O)CNP  35.5  +2.0
CCC(N)(NC)C(C)=N>>CCC(=N)C(C)=N.CN  53.3  +12.0
CNC(C)(N)CC(=O)F>>CC(=N)CC(=O)F.CN  53.8  +16.1
CN[C@](C)(N)C(=O)[C@@H](C)Cl>>CC(=N)C(=O)C(C)Cl.CN  59.8  +16.1
CCOC(C#N)(NC)NO>>CCO/C(C#N)=N\O.CN  59.8  +14.3
CNP(C)OCON>>C=POCON.CN  61.4  +38.6
C=CC(C)(S)CCNC>>C=CC(C)(S)C=C.CN  64.1  +18.2
CNC(C)(N)CC(=O)F>>C=C(N)CC(=O)F.CN  67.7  +18.6
CC[C@H](N)[C@@](N)(O)OC>>CCC(N)C(=O)O.CN  72.3  -2.3
NC/C(O)=C(\CO)C(N)Cl>>CN.NC(Cl)C(=C=O)CO  89.0  +22.2